[3+2] cycloaddition, calculated (electronic energies, gas phase; relative to separate molecules; ±0.7 kcal/mol)

barrier, reaction energy in kcal/mol
C=[O+][O-].NC(=O)/C=C/CCl → NC(=O)[C@H]1COO[C@@H]1CCl: -4.8, -65.0
C=[O+][O-].NC(=O)/C=C/CCl → NC1(/C=C/CCl)OCOO1: -2.0, -37.3
CN(C)/C=C/CCl.O=[O+][O-] → CN(C)[C@H]1OOO[C@@H]1CCl: -1.4, -55.8
Nc1ccc(/C=C/CCl)cc1.O=[O+][O-] → Nc1ccc([C@H]2OOO[C@@H]2CCl)cc1: -0.5, -55.8
C#C/C=C\CCl.O=[O+][O-] → ClC/C=C\C1=COOO1: 8.8, -62.4
C#[N+][O-].[SiH3]/C=C\CCl → [SiH3][C@H]1ON=C[C@H]1CCl: 10.1, -42.4
C=[N+](C)[O-].ClC/C=C\C1CO1 → CN1C[C@H](CCl)[C@H]([C@@H]2CO2)O1: 11.8, -33.6
C=CC/C=C/CCl.C=[N+](C)[O-] → C=CC[C@H]1CN(C)O[C@@H]1CCl: 16.4, -32.7
S/C=C/CCl.[N-]=[N+]=N → S[C@H]1NN=N[C@@H]1CCl: 21.5, -26.0
CC(=O)C/C=C/CCl.O=[N+]([O-])O → CC(=O)C[C@H]1ON(O)O[C@@H]1CCl: 32.0, -11.5